Computed activation energies (gas phase, electronic energies; machine-learned potential)

**CC(N)(N)C(CN)P(N)O**
* C/C(N)=C/CN.N.N=PO, activation energy 1.84 ± 0.03 eV
* CC(=N)C(CN)P(N)O.N, activation energy 2.56 ± 0.03 eV  (loss of ammonia)
* CC(N)(N)/C(CN)=P\N.O, activation energy 2.80 ± 0.03 eV  (loss of water)
* CC(N)(N)CCN.N=PO, activation energy 3.45 ± 0.03 eV

* * *

**NC(S)C=S**
* N[C@@H]1S[C@H]1S, activation energy 1.13 ± 0.02 eV
* N/C=C\SS, activation energy 1.69 ± 0.09 eV  ([1,3] shift of a group)